Calculated reaction energies (gas phase, no zero-point energy; relative to the pair in contact; products in contact; from a machine-learned potential, ±0.6 kcal/mol)

reaction, reaction energy (kcal/mol)
CSC(=O)C[SiH3].C[O-]>>CO.[CH2-]SC(=O)C[SiH3],-0.2
CSC(=O)C[SiH3].C[O-]>>COC.O=C([S-])C[SiH3],-31.8
C=[O+]C.CC#CCC(=O)SC>>C=O.CC#CC/C(OC)=[S+]/C,-8.7
C=[O+]C.CSC(=O)CCCl>>C=O.CO/C(CCCl)=[S+]\C,-2.1